Calculated start, saddle point and product (electronic energies, gas phase; machine-learned potential, ±0.7 kcal/mol)

CCC1=C(C#N)C(O)CC1 → CCC(=C=C=N)CCC=O

Reactant (Å):
C 1.2 -2.4 -0.8
C 1.4 -1.3 0.3
C 0.5 -0.2 0.3
C -0.5 0.2 -0.6
C -1.0 -0.5 -1.7
N -1.4 -1.0 -2.7
C -1.2 1.5 -0.2
O -2.6 1.5 -0.2
C -0.6 1.8 1.2
C 0.6 0.9 1.3
H 1.4 -1.9 -1.8
H 0.2 -2.8 -0.8
H 1.9 -3.2 -0.7
H 1.3 -1.8 1.3
H 2.4 -1.0 0.3
H -0.8 2.3 -0.9
H -2.9 1.3 -1.1
H -1.4 1.4 1.9
H -0.5 2.8 1.4
H 0.8 0.5 2.3
H 1.5 1.5 1.1

Transition state (Å), 58.9 kcal/mol above it:
C 1.6 -2.3 -0.7
C 1.6 -1.2 0.4
C 0.6 -0.2 0.3
C -0.4 -0.1 -0.6
C -1.3 -0.5 -1.6
N -2.3 -0.4 -2.2
C -1.3 1.7 -0.3
O -2.5 1.7 -0.7
C -0.9 1.5 1.2
C 0.5 0.9 1.2
H 1.7 -1.9 -1.7
H 0.6 -2.8 -0.7
H 2.4 -3.0 -0.5
H 1.5 -1.7 1.4
H 2.6 -0.7 0.4
H -0.6 2.2 -0.9
H -2.7 0.6 -1.7
H -1.6 0.9 1.7
H -1.0 2.5 1.6
H 0.7 0.6 2.3
H 1.2 1.7 1.0

Product (Å), at +46.5 kcal/mol:
C 1.8 -2.4 -0.6
C 1.7 -1.3 0.4
C 0.5 -0.3 0.2
C -0.5 -0.6 -0.7
C -1.5 -0.5 -1.4
N -2.5 -0.5 -2.2
C -1.4 2.2 -0.2
O -2.5 2.3 -0.5
C -0.9 1.6 1.2
C 0.4 0.9 1.1
H 1.9 -2.0 -1.6
H 0.9 -3.0 -0.6
H 2.6 -3.0 -0.4
H 1.6 -1.7 1.4
H 2.6 -0.6 0.4
H -0.5 2.5 -0.8
H -3.1 0.3 -2.0
H -1.7 0.9 1.5
H -0.9 2.4 1.9
H 0.7 0.6 2.1
H 1.2 1.6 0.8

Bond lengths, start to saddle to product (Å; atoms in order): C4–C7 1.52, 2.05, 2.92; O8–H17 0.96, 1.49, 2.53; N6–H17 3.18, 1.12, 1.02


COC1=C(C)C(O)NCC1 → COC1=C(C)C=NCC1.O (loss of water)

Reactant (Å):
C 1.7 2.5 0.2
O 1.5 1.2 0.8
C 0.4 0.5 0.4
C 0.4 -0.8 0.4
C 1.7 -1.6 0.7
C -0.8 -1.7 0.1
O -0.7 -2.4 -1.1
N -2.0 -0.9 0.2
C -1.9 0.3 -0.6
C -0.9 1.3 0.1
H 2.6 2.8 0.5
H 1.7 2.4 -0.9
H 0.9 3.2 0.5
H 1.8 -2.4 -0.0
H 2.5 -1.0 0.7
H 1.6 -2.1 1.7
H -0.9 -2.5 0.8
H -0.3 -1.8 -1.8
H -2.8 -1.5 -0.1
H -1.6 0.2 -1.6
H -2.9 0.8 -0.6
H -0.7 2.1 -0.6
H -1.3 1.7 1.0

Transition state (Å), 44.2 kcal/mol above it:
C 1.5 2.8 0.2
O 1.6 1.4 0.4
C 0.5 0.6 0.3
C 0.5 -0.7 0.5
C 1.8 -1.4 0.9
C -0.7 -1.4 0.5
O -1.3 -2.8 -1.3
N -1.8 -0.9 0.1
C -1.8 0.3 -0.7
C -0.8 1.3 -0.0
H 2.5 3.2 0.5
H 1.3 3.0 -0.8
H 0.8 3.2 0.8
H 2.0 -2.2 0.1
H 2.6 -0.7 0.9
H 1.7 -1.9 1.8
H -0.7 -2.4 0.9
H -1.2 -3.6 -1.8
H -2.3 -1.7 -0.4
H -1.4 0.0 -1.7
H -2.8 0.7 -0.8
H -0.7 2.1 -0.7
H -1.3 1.7 0.9

Product (Å), at +0.2 kcal/mol:
C 1.6 2.9 0.3
O 1.7 1.5 0.6
C 0.7 0.6 0.3
C 0.9 -0.7 0.5
C 2.2 -1.3 1.0
C -0.2 -1.6 0.3
O -3.9 -2.4 -0.8
N -1.3 -1.3 -0.4
C -1.3 0.1 -1.0
C -0.6 1.1 -0.2
H 2.4 3.4 0.7
H 1.5 3.0 -0.8
H 0.7 3.3 0.8
H 2.6 -2.0 0.3
H 2.9 -0.5 1.2
H 2.0 -1.8 2.0
H -0.2 -2.5 0.7
H -3.9 -3.2 -1.2
H -3.0 -2.1 -0.6
H -0.7 -0.0 -2.0
H -2.3 0.3 -1.2
H -0.5 2.0 -0.8
H -1.2 1.4 0.7

Bond lengths, start to saddle to product (Å; atoms in order): C6–O7 1.44, 2.28, 3.92; N8–H19 1.01, 1.05, 1.92; O7–H19 2.52, 1.72, 0.97